Calculated reactions (electronic energies, gas phase; ±0.7 kcal/mol)

reaction, barrier (kcal/mol)
CO[C@H]1OCN1[C@](C)(N)O -> C=O.CO/C=N\C(C)(N)O | 38.4
CO[C@H]1OCN1[C@](C)(N)O -> COC1OCN1C(C)=O.N | 39.2
CO[C@H]1OCN1[C@](C)(N)O -> C=NC(C)(N)O.COC=O | 39.8
CO[C@H]1OCN1[C@](C)(N)O -> C=C(O)N1COC1OC.N | 73.4
CO[C@H]1OCN1[C@](C)(N)O -> C.CC(N)(O)N1COC1=O | 92.2
CC1=C(Cl)C1(C)N -> CC#CC(C)=N.Cl | 16.9